Easiest reactions found, calculated (gas phase, electronic energies; reactants and products apart; closed-shell steps only)

reactant: COCC1(N)CCC1=O
product: COCC(=N)C1(O)CC1
barrier: 40.2 ± 0.6 kcal/mol
reaction energy: 10.6 ± 0.6 kcal/mol

reactant: COCC1(N)CCC1=O
product: C=C(N)COC.C=C=O
barrier: 52.9 ± 0.6 kcal/mol
reaction energy: 21.2 ± 0.6 kcal/mol

reactant: COCC1(N)CCC1=O
product: COCC(=N)CCC=O
barrier: 63.4 ± 2.1 kcal/mol
reaction energy: -4.4 ± 0.6 kcal/mol

reactant: COCC1(N)CCC1=O
product: COCC1=CCC1=O.N
barrier: 75.2 ± 0.6 kcal/mol
reaction energy: 19.0 ± 0.6 kcal/mol

reactant: CC/C=C/OC(O)(F)Cl
product: CCCC=O.O=C(F)Cl
barrier: 33.7 ± 0.7 kcal/mol
reaction energy: -2.8 ± 0.6 kcal/mol

reactant: CCC(O)C#C[C-]1C2O[S+]12
product: CCC(O)C1=C2/C(=C/[O-])[S+]21
barrier: 50.6 ± 2.1 kcal/mol
reaction energy: 33.6 ± 0.7 kcal/mol

reactant: CCC(O)C#C[C-]1C2O[S+]12
product: CCC(O)=C=C=C1COS1
barrier: 70.1 ± 0.7 kcal/mol
reaction energy: 7.2 ± 0.7 kcal/mol

reactant: CCC(O)C#C[C-]1C2O[S+]12
product: C#C[C-]1C2O[S+]12.CCC=O
barrier: 76.2 ± 0.7 kcal/mol
reaction energy: 15.8 ± 0.7 kcal/mol

reactant: C#Cc1nc(O)co1.C[SiH]1C=NC1
product: C#Cc1nc(O[SiH](C)CN=C)co1
barrier: 29.6 ± 0.9 kcal/mol
reaction energy: -52.2 ± 0.9 kcal/mol

reactant: CP(C)C1CN=NN1
product: CP(C)CC=N.N#N
barrier: 31.4 ± 0.6 kcal/mol
reaction energy: -48.1 ± 0.6 kcal/mol

reactant: CP(C)C1CN=NN1
product: CC1CN=NNP1C
barrier: 89.9 ± 0.6 kcal/mol
reaction energy: -3.2 ± 0.6 kcal/mol

reactant: NN1C(=O)NCC1O
product: [NH3+]/N=C(\[O-])NCC=O
barrier: 36.2 ± 0.6 kcal/mol
reaction energy: 28.7 ± 0.6 kcal/mol

reactant: NN1C(=O)NCC1O
product: NN1C(O)=NCC1O
barrier: 57.9 ± 0.6 kcal/mol
reaction energy: 17.8 ± 0.6 kcal/mol

reactant: NN1C(=O)NCC1O
product: N/N=C(\O)NCC=O
barrier: 62.5 ± 0.6 kcal/mol
reaction energy: 21.1 ± 0.6 kcal/mol

reactant: NN1C(=O)NCC1O
product: O[C@H]1CN[C@@]2(O)NN12
barrier: 63.1 ± 0.6 kcal/mol
reaction energy: 37.7 ± 0.6 kcal/mol

reactant: NN1C(=O)NCC1O
product: NNC(O)CN=C=O
barrier: 81.6 ± 0.6 kcal/mol
reaction energy: 20.2 ± 0.6 kcal/mol

reactant: NN1C(=O)NCC1O
product: N/N=C(\O)CNC=O
barrier: 84.7 ± 0.6 kcal/mol
reaction energy: 10.1 ± 0.6 kcal/mol

reactant: NN1C(=O)NCC1O
product: CNC(=O)N(N)C=O
barrier: 94.3 ± 0.6 kcal/mol
reaction energy: -3.2 ± 0.6 kcal/mol

reactant: NN1C(=O)NCC1O
product: C=NC(=O)N(N)CO
barrier: 115.4 ± 0.6 kcal/mol
reaction energy: 26.4 ± 0.6 kcal/mol

reactant: C/C=N\COO.FC1=CCNC1
product: C[C@H](/N=C/OO)[C@]1(F)CCNC1
barrier: 32.5 ± 0.9 kcal/mol
reaction energy: -40.0 ± 0.9 kcal/mol

reactant: C/C=N\COO.FC1=CCNC1
product: C[C@H](/N=C/OO)[C@@H]1CNC[C@H]1F
barrier: 36.8 ± 0.8 kcal/mol
reaction energy: -36.3 ± 0.9 kcal/mol

reactant: C/C=N\COO.FC1=CCNC1
product: C/C=N\COO[C@H]1CNC[C@@H]1F
barrier: 57.7 ± 0.8 kcal/mol
reaction energy: -20.9 ± 0.8 kcal/mol

reactant: [SiH3]C1CN=NN1
product: C=CN[SiH3].N#N
barrier: 24.9 ± 0.4 kcal/mol
reaction energy: -59.9 ± 0.4 kcal/mol

reactant: [SiH3]C1CN=NN1
product: [N-]=[N+]=CC(N)[SiH3]
barrier: 62.1 ± 0.4 kcal/mol
reaction energy: 8.2 ± 0.4 kcal/mol

reactant: [SiH3]C1CN=NN1
product: C1C[SiH2]NN=N1
barrier: 77.4 ± 0.5 kcal/mol
reaction energy: -19.6 ± 0.4 kcal/mol

reactant: [SiH3]C1CN=NN1
product: N=N/N=C\C[SiH3]
barrier: 82.6 ± 0.4 kcal/mol
reaction energy: 13.3 ± 0.4 kcal/mol

reactant: CC#CC(F)(C(C)C)C(C)C
product: CC#CC(=C(C)C)C(C)C.F
barrier: 61.6 ± 0.8 kcal/mol
reaction energy: 9.2 ± 0.8 kcal/mol

reactant: CC#CC(F)(C(C)C)C(C)C
product: C=CC.CC=C=C(F)C(C)C
barrier: 62.8 ± 0.8 kcal/mol
reaction energy: 29.6 ± 0.8 kcal/mol

reactant: CC#CC(F)(C(C)C)C(C)C
product: CC(F)=C=C(C(C)C)C(C)C
barrier: 63.2 ± 0.8 kcal/mol
reaction energy: 2.4 ± 0.8 kcal/mol

reactant: CC#CC(F)(C(C)C)C(C)C
product: CC1=C(C(C)C)C1(F)C(C)C
barrier: 89.2 ± 0.8 kcal/mol
reaction energy: 8.1 ± 0.8 kcal/mol

reactant: C[C@H]1[C@@H]2[C@]1([SiH3])[C@@]2(C)N
product: C/C=C([SiH3])/C=C(\C)N
barrier: 28.5 ± 0.6 kcal/mol
reaction energy: -28.1 ± 0.6 kcal/mol

reactant: C[C@H]1[C@@H]2[C@]1([SiH3])[C@@]2(C)N
product: C/C=C\C([SiH3])=C(/C)N
barrier: 48.4 ± 0.6 kcal/mol
reaction energy: -31.0 ± 0.6 kcal/mol

reactant: C[C@H]1[C@@H]2[C@]1([SiH3])[C@@]2(C)N
product: C/C=C([SiH3])\C=C(/C)N
barrier: 49.5 ± 0.6 kcal/mol
reaction energy: -30.1 ± 0.6 kcal/mol

reactant: C[C@H]1[C@@H]2[C@]1([SiH3])[C@@]2(C)N
product: C/C=C/C([SiH3])=C(\C)N
barrier: 49.6 ± 2.1 kcal/mol
reaction energy: -31.9 ± 0.6 kcal/mol

reactant: C[C@H]1[C@@H]2[C@]1([SiH3])[C@@]2(C)N
product: C/C=C([SiH3])\C=C(\C)N
barrier: 52.3 ± 0.6 kcal/mol
reaction energy: -32.5 ± 0.6 kcal/mol

reactant: C=CCC(=N)O
product: C=CCC(N)=O
barrier: 34.8 ± 0.4 kcal/mol
reaction energy: -11.1 ± 0.4 kcal/mol

reactant: C=CCC(=N)O
product: C=CC.N=C=O
barrier: 47.7 ± 0.4 kcal/mol
reaction energy: 4.5 ± 0.4 kcal/mol

reactant: C=CCC(=N)O
product: C=CC.N#CO
barrier: 58.1 ± 0.4 kcal/mol
reaction energy: 29.1 ± 0.4 kcal/mol

reactant: C=CCC(=N)O
product: C=CCC#N.O
barrier: 65.6 ± 0.4 kcal/mol
reaction energy: 9.5 ± 0.4 kcal/mol

reactant: C=CCC(=N)O
product: C=C/C=C(/N)O
barrier: 68.7 ± 0.4 kcal/mol
reaction energy: 7.6 ± 0.4 kcal/mol

reactant: C=CCC(=N)O
product: O=C1CCCN1
barrier: 76.3 ± 2.1 kcal/mol
reaction energy: -24.0 ± 0.4 kcal/mol

reactant: C=CCC(=N)O
product: N=C1CCCO1
barrier: 77.5 ± 0.4 kcal/mol
reaction energy: -7.3 ± 0.4 kcal/mol

reactant: C=CCC(=N)O
product: C=CC=C=N.O
barrier: 83.5 ± 0.4 kcal/mol
reaction energy: 32.0 ± 0.4 kcal/mol

reactant: C=CCC(=N)O
product: CC1CC(O)=N1
barrier: 87.3 ± 0.4 kcal/mol
reaction energy: 8.2 ± 0.4 kcal/mol

reactant: CC1(C)CNC1(C)N
product: CC(=N)C(C)(C)CN
barrier: 52.5 ± 0.6 kcal/mol
reaction energy: -8.7 ± 0.6 kcal/mol

reactant: CC1(C)CNC1(C)N
product: C=C(C)C.CC(=N)N
barrier: 71.1 ± 0.6 kcal/mol
reaction energy: 2.0 ± 0.6 kcal/mol

reactant: CC1(C)CNC1(C)N
product: CC(=N)NCC(C)C
barrier: 86.8 ± 0.6 kcal/mol
reaction energy: -15.1 ± 0.6 kcal/mol

reactant: CC1(C)CNC1(C)N
product: CN1C(C)(C)C1(C)N
barrier: 111.6 ± 2.1 kcal/mol
reaction energy: 12.4 ± 0.6 kcal/mol